Computed reactions, easiest found (gas phase, no zero-point energy; reactants and products apart; closed-shell steps only; from a machine-learned potential)

Reactions of C[C@@H](CN)[C@@]1(F)COOS1

| product | barrier (kcal/mol) | reaction energy (kcal/mol) | kind |
|---|---|---|---|
| CC(CN)C1=COOS1.F | 58.1 ± 0.8 | 11.1 ± 0.7 | loss of hydrogen fluoride |

Reactions of C=C1CC[C@@H]2[C@](C)(Cl)C[C@]12F

| product | barrier (kcal/mol) | reaction energy (kcal/mol) | kind |
|---|---|---|---|
| C=C1C[C@]2(F)C(=C)CC[C@H]12.Cl | 57.9 ± 0.8 | 22.6 ± 0.8 | loss of hydrogen chloride |
| C=C(F)C(=C)CC/C=C(/C)Cl | 63.1 ± 2.2 | 14.0 ± 0.8 |  |
| CC1=C(F)CC(C)(Cl)C=CC1 | 69.1 ± 0.8 | -2.8 ± 0.8 |  |
| C=C1CC[C@H]2C1=C[C@@]2(C)Cl.F | 70.8 ± 0.8 | 29.2 ± 0.8 | loss of hydrogen fluoride |

Reactions of CC#CCC(N)=O.CS

| product | barrier (kcal/mol) | reaction energy (kcal/mol) | kind |
|---|---|---|---|
| CC#CCC(N)(O)SC | 36.1 ± 0.6 | 3.8 ± 0.6 | addition |

Reactions of CC(=O)NF.[SiH4]

| product | barrier (kcal/mol) | reaction energy (kcal/mol) | kind |
|---|---|---|---|
| CC(NF)O[SiH3] | 42.8 ± 0.4 | -34.3 ± 0.4 | addition |
| CC(=O)N(F)[SiH3].[H][H] | 53.0 ± 0.4 | -7.3 ± 0.4 |  |
| CC(=N)O.F[SiH3] | 59.5 ± 2.0 | -92.0 ± 0.4 |  |
| CC(=O)N[SiH3].F | 66.5 ± 2.1 | -85.0 ± 0.4 |  |